Retro-[2+2] cycloaddition, calculated (electronic energies, gas phase; products apart; closed-shell steps only; machine-learned potential, ±0.6 kcal/mol)

reaction energy in kcal/mol
- C=C(F)C1(O)COO1 → C=C(F)C(=O)O.C=O: -68.4
- CC1O/C(=N/C(=O)Cl)S1 → CC=S.O=C=NC(=O)Cl: +9.1
- NC(O)C1=CCO1 → C#CC(N)O.C=O: +24.3
- C[C@@]1(O)O[C@H](N)[C@@]1(C)F → C/C(F)=C\N.CC(=O)O: +0.2
- N=C1SOC1O → N=C=S.O=CO: -35.5
- NC1CO/C1=N/CF → C=CN.O=C=NCF: -5.5
- C1CC2(CNS2)N1 → C=N.S=C1CCN1: -7.7
- CC=C=NC1CSC1 → C=CN=C=CC.C=S: +29.4
- C=C[C@@H](C)N1CC[C@@H]1C → C=CC.C=CC(C)N=C: +16.9
- CNC(=O)C1CCC1(C)C → C=C(C)C.C=CC(=O)NC: +21.5